Calculated reaction energies (gas phase, electronic energies; relative to separate molecules; products apart, ions in contact)

reaction, reaction energy (eV)
CON1CC(O)=C(CN)S1 -> COC1(O)CN=[S+][C-]1CN | -0.52 ± 0.03
CON1CC(O)=C(CN)S1 -> CON1CC(=O)C(CN)S1 | -0.33 ± 0.03
CON1CC(O)=C(CN)S1 -> CON(C)SC(=C=O)CN | 0.46 ± 0.03
N=C=NCc1ccc(F)cc1.c1ccoc1 -> N=C=NC[C@]12C=C[C@](F)(C=C1)[C@@H]1C=CO[C@@H]12 | 0.53 ± 0.05
N=C=NCc1ccc(F)cc1.c1ccoc1 -> N=C=NCC1=C[C@@H]2C(F)=C[C@H]1[C@H]1C=CO[C@H]12 | 0.64 ± 0.05
Br.O=C1C=C([N+](=O)[O-])C(=O)N1 -> O=C1NC(=O)C(Br)/C1=[N+](/[O-])O | -0.55 ± 0.04
Br.O=C1C=C([N+](=O)[O-])C(=O)N1 -> O=C1NC(O)(Br)C=C1[N+](=O)[O-] | 0.06 ± 0.03
C=CN(C)C.O=C1C=C(Br)C(=O)N1 -> CC(N(C)C)N1C(=O)C=C(Br)C1=O | -0.93 ± 0.04
CC[C@@H]1CC(=O)O[C@@H]1N -> CCC(C=N)CC(=O)O | 0.33 ± 0.03
CC[C@@H]1CC(=O)O[C@@H]1N -> CC/C(=C\N)CC(=O)O | 0.45 ± 0.03
C/C(N)=C(/O)P -> C/C([NH3+])=C(/[O-])P | 1.15 ± 0.02
C/C(N)=C(/O)P -> CC(N)=C=P.O | 0.91 ± 0.02
C/C(N)=C(/O)P -> CC(N)C(O)=P | 0.05 ± 0.02
C/C(N)=C(/O)P -> CC(=N)C(O)=P.[H][H] | 1.02 ± 0.02
C=CC(S)=C=N.CN(S)CO -> C=CC(=[SH+])C=N.CN([S-])CO | 0.19 ± 0.09
C=CC(S)=C=N.CN(S)CO -> CN(CO)SCCC(S)=C=N | -0.86 ± 0.03
N=C=NCCN.S -> N=C(S)NCCN | -0.96 ± 0.02
C1=CCC=C1.CCN=C=N -> CCN(C#N)C1C=CCC1 | -0.89 ± 0.03
C1=CCC=C1.CCN=C=N -> CC/N=C1/N[C@@H]2C=C[C@H]1C2 | -0.72 ± 0.03
C1=CCC=C1.CCN=C=N -> CCNC(=N)C1C=CC=C1 | -1.02 ± 0.03
C1=CCC=C1.CCN=C=N -> C/C=N/C(=N)C1C=CCC1 | -0.92 ± 0.03
C1=CCC=C1.CCN=C=N -> C[C@@H](N=C=N)[C@@H]1C=CCC1 | -0.93 ± 0.03
C1=CCC=C1.CCN=C=N -> N=C=NCCC1C=CCC1 | -0.77 ± 0.03
O=C1C=C([SiH3])C(=O)N1.Oc1ccccc1 -> O=C1NC(=O)[C@@]2([SiH3])[C@H]3C=C[C@](O)(C=C3)[C@@H]12 | -0.07 ± 0.05
O=C1C=C([SiH3])C(=O)N1.Oc1ccccc1 -> O=C1NC(=O)[C@@]2([SiH3])[C@@H]3C=C[C@@H](C=C3O)[C@@H]12 | -0.06 ± 0.05
O=C1C=C([SiH3])C(=O)N1.Oc1ccccc1 -> O=C1NC(=O)[C@@H]([SiH3])[C@@H]1[C@@H]1C=CC=CC1=O | -0.25 ± 0.05
O=C1C=C([SiH3])C(=O)N1.Oc1ccccc1 -> O=C1C[C@@]([SiH3])([C@H]2C=CC=CC2=O)C(=O)N1 | -0.20 ± 0.05
C=C/C=C/OC.N=C=NCO -> COC1C=CCC(=N)N1CO | -1.77 ± 0.03
C=C/C=C/OC.N=C=NCO -> COC1C=CCN(CO)C1=N | -1.56 ± 0.03
C=C/C=C/OC.N=C=NCO -> CO/C=C/C(C)C(=N)/N=C/O | -1.41 ± 0.03
O=C(O)CC1=CC(=O)NC1=O.c1ccncc1 -> O=C(O)C[C@@]12C(=O)NC(=O)[C@@H]1[C@@H]1C=C[C@H]2N=C1 | -0.43 ± 0.05